Computed reactions and their energies (gas phase, no zero-point energy; machine-learned potential, ±0.6 kcal/mol)

{
 "reactant": "CN(N)C1CNC=CO1",
 "reactions_kcal_mol": [
  {
   "product": "C[N+](=N)[CH-]CN/C=C\\O",
   "reaction_energy": 23.9
  },
  {
   "product": "CN(N)C1C=[NH+][CH-]CO1",
   "reaction_energy": 33.3,
   "type": "hydrogen shift"
  },
  {
   "product": "CN(N)C1CN[C]CO1",
   "reaction_energy": 32.1,
   "type": "[1,2] hydrogen shift"
  },
  {
   "product": "CC(C=O)NC/C=N/N",
   "reaction_energy": -5.3
  },
  {
   "product": "C=N/C=C\\OCN(C)N",
   "reaction_energy": 19.1
  }
 ]
}